Computed reactions, easiest found (electronic energies, gas phase; products apart; closed-shell steps only; from a machine-learned potential, ±0.6 kcal/mol)

{
 "reactant": "C=C1O[C@@H]2C[C@@]1(C)S2",
 "reactions_kcal_mol": [
  {
   "product": "C=COC(=C)C(C)=S",
   "reaction_energy": 8.6,
   "barrier": 44.8
  },
  {
   "product": "C=C1OC(S)C=C1C",
   "reaction_energy": -13.8,
   "barrier": 78.5
  }
 ]
}

---

{
 "reactant": "CC1=NCCC1C=O",
 "reactions_kcal_mol": [
  {
   "product": "C[C@@]12N=CC[C@@H]1[C@@H]2O",
   "reaction_energy": 18.7,
   "barrier": 53.3
  },
  {
   "product": "C=C=NCC/C=C/O",
   "reaction_energy": 37.7,
   "barrier": 60.8
  },
  {
   "product": "C=O.CC1=CCC=N1",
   "reaction_energy": 28.2,
   "barrier": 61.1,
   "type": "loss of formaldehyde"
  },
  {
   "product": "CC1=NCC/C1=C/O",
   "reaction_energy": 5.5,
   "barrier": 65.6,
   "type": "[1,3] hydrogen shift"
  },
  {
   "product": "C=C1[C@@H]2CCN1[C@@H]2O",
   "reaction_energy": 40.8,
   "barrier": 68.8
  },
  {
   "product": "C=N/C(C)=C(\\C)C=O",
   "reaction_energy": 18.1,
   "barrier": 93.4
  },
  {
   "product": "C=NC(C)C(=C)C=O",
   "reaction_energy": 21.7,
   "barrier": 94.8
  }
 ]
}

---

{
 "reactant": "NOCONCCNS",
 "reactions_kcal_mol": [
  {
   "product": "N=CCNS.NOCO",
   "reaction_energy": -25.3,
   "barrier": 59.5
  },
  {
   "product": "NOCOCNCNS",
   "reaction_energy": -31.0,
   "barrier": 82.9
  }
 ]
}